Lowest calculated barriers found (gas phase, no zero-point energy; reactants and products apart; closed-shell steps only; machine-learned potential, ±0.7 kcal/mol)

Reactions of BrCCC1=CS1.PN1C=CCC1
→ PN1CCC2C3[C-](CCBr)[S+]3C21: activation energy 16.2 kcal/mol   ΔE = -5.7 kcal/mol  ([2+2] cycloaddition)
→ PN1CC=C[C@H]1[C@@H]1S[C@H]1CCBr: activation energy 22.6 kcal/mol   ΔE = -55.1 kcal/mol  (addition)

---

Reactions of BrC1CCCC1.FC/N=C\Br
→ Br.FC/N=C\[C@H]1CC[C@H](Br)C1: activation energy 54.5 kcal/mol   ΔE = -1.2 kcal/mol

---

Reactions of C=N/C(F)=C(\C)C(C)(C)O
→ C=C(/C(F)=N\C)C(C)(C)O: activation energy 37.1 kcal/mol   ΔE = -2.4 kcal/mol  ([1,5] hydrogen shift)
→ CC(C)(O)C1(C)CN=C1F: activation energy 39.3 kcal/mol   ΔE = -1.6 kcal/mol  (ring closure (ring of 4))
→ C/N=C(\F)[C@]1(C)C[C@]1(C)O: activation energy 84.8 kcal/mol   ΔE = -1.4 kcal/mol
→ C/N=C(\F)C1(C)OC1(C)C: activation energy 85.8 kcal/mol   ΔE = 3.2 kcal/mol
→ C.C=N/C(F)=C(\C)C(C)=O: activation energy 87.3 kcal/mol   ΔE = 5.5 kcal/mol  (loss of methane)
→ C=N/C(F)=C\C.CC(C)=O: activation energy 91.1 kcal/mol   ΔE = 9.2 kcal/mol  (loss of acetone)

---

Reactions of CC(Cl)C(=C=N)C=C=C=N
→ CC(Cl)/C(C#N)=C/C=C=N: activation energy 27.5 kcal/mol   ΔE = -39.2 kcal/mol  ([1,5] hydrogen shift)
→ CC(Cl)C(=C=N)/C=C/C#N: activation energy 71.1 kcal/mol   ΔE = -38.0 kcal/mol

---

Reactions of CCN(C)C(C)(C)/C(N)=C/Br
→ CC[C@H](Br)[C@@]1(N)N(C)C1(C)C: activation energy 88.4 kcal/mol   ΔE = 3.2 kcal/mol

---

Reactions of CC(Cl)O/C(F)=C/C=S
→ C[C@H](Cl)O[C@]1(F)C=CS1: activation energy 30.2 kcal/mol   ΔE = 8.2 kcal/mol  (ring closure (ring of 4))
→ C=CCl.O=C(F)CC=S: activation energy 40.1 kcal/mol   ΔE = 4.4 kcal/mol
→ C=CO/C(F)=C/C=S.Cl: activation energy 54.0 kcal/mol   ΔE = 20.7 kcal/mol  (loss of hydrogen chloride)
→ C[C@]1(Cl)O[C@@]1(F)/C=C\S: activation energy 56.1 kcal/mol   ΔE = 6.9 kcal/mol
→ CC(Cl)OC(F)=C=CS: activation energy 64.1 kcal/mol   ΔE = 23.6 kcal/mol  ([1,3] hydrogen shift)